Easiest reactions found, calculated (electronic energies, gas phase; reactants and products apart; ±0.6 kcal/mol)

product, reaction energy, barrier (kcal/mol)

**C/C=C/COC1(F)CO1**
C=CC(C)COC(=O)F	-41.7	49.3
C/C=C/COC(=O)CF	-30.9	57.6
C=C=CC.OC1(F)CO1	+25.9	81.7

* * *

**C#CN(N)C=C.CC1=CP1**
C=CN(N)/C=C/C1(C)C=P1	-51.9	20.5
C=C[N+]1(N)[C-]=CC2PC21C	-16.0	24.3

* * *

**CO[C@]1([C@@H](C)[SiH3])CCO1**
C/C=C(/CCO[SiH3])OC	-23.3	38.3
C=C(OC)C(C)[SiH3].C=O	+15.5	47.9

* * *

**NN1C(=O)ON1O.O/C=C1/CCS1**
NN1N(O)O[C@]1(O)[C@]1(C=O)CCS1	-12.9	23.1